Lowest calculated barriers found (electronic energies, gas phase; reactants and products apart; closed-shell steps only; machine-learned potential)

CO/C(=C\F)C1(C)C=N1

| product | barrier (kJ/mol) | reaction energy (kJ/mol) | kind |
|---|---|---|---|
| [C-]#[N+]/C(C)=C(\CF)OC | 182 ± 3 | -96 ± 3 |  |
| C=C(C=N)/C(=C/F)OC | 187 ± 9 | -104 ± 3 |  |
| COC1=C(C)N=CC1F | 194 ± 3 | -152 ± 3 | [1,3] shift of a group |
| CO/C(=C\F)C1N=C1C | 367 ± 3 | -29 ± 3 | [1,3] shift of a group |

* * *

CP(C)c1nccc(CO)n1

| product | barrier (kJ/mol) | reaction energy (kJ/mol) | kind |
|---|---|---|---|
| CP(C)C1=NC=C/C(=C\O)N1 | 302 ± 3 | 84 ± 3 | [1,3] hydrogen shift |
| C=O.CP(C)c1ncccn1 | 454 ± 3 | 100 ± 3 | loss of formaldehyde |

* * *

c1noc2c1OCN2

| product | barrier (kJ/mol) | reaction energy (kJ/mol) | kind |
|---|---|---|---|
| O=C1NCOC12C=N2 | 121 ± 9 | -100 ± 2 | [1,3] shift of a group |

* * *

C[BH-]1OC(C=O)=CC(F)=[O+]1

| product | barrier (kJ/mol) | reaction energy (kJ/mol) | kind |
|---|---|---|---|
| CB1OC(F)=CC(C=O)O1 | 125 ± 3 | -104 ± 3 | hydrogen shift |

* * *

C/N=C\C(=O)F.CN[C@H]1[C@H]2C[C@H]21

| product | barrier (kJ/mol) | reaction energy (kJ/mol) | kind |
|---|---|---|---|
| C/N=C\[C@](O)(F)N(C)[C@H]1[C@H]2C[C@H]21 | 130 ± 4 | -44 ± 4 | addition |

* * *

O=C=C=C/C(F)=N\C=O

| product | barrier (kJ/mol) | reaction energy (kJ/mol) | kind |
|---|---|---|---|
| O=C1OC=NC2(F)C=C12 | 100 ± 3 | 47 ± 3 |  |
| O=C=C1C=C(F)N=CO1 | 101 ± 3 | -20 ± 3 | ring closure (ring of 6) |
| O=C=C/C=C(/F)N=C=O | 108 ± 3 | -125 ± 3 | [1,5] hydrogen shift |
| O=C=C1C=C(F)NC1=O | 156 ± 3 | -172 ± 3 |  |

* * *

C/C=C(\Cl)C#CS

| product | barrier (kJ/mol) | reaction energy (kJ/mol) | kind |
|---|---|---|---|
| C/C=C(\Cl)C=C=S | 177 ± 2 | -62 ± 2 |  |
| CC=C=C=C=S.Cl | 226 ± 2 | 73 ± 2 | loss of hydrogen chloride |
| CC=C=C=C(S)Cl | 253 ± 2 | 40 ± 2 | [1,3] shift of a group |

* * *

BC1C=C1O.NC(=S)Cl

| product | barrier (kJ/mol) | reaction energy (kJ/mol) | kind |
|---|---|---|---|
| [BH2-]=C/C(O)=C/SC(=[NH2+])Cl | 27 ± 3 | -110 ± 3 |  |
| BC1=C(O)[C@H]1S[C@H](N)Cl | 112 ± 3 | -96 ± 3 | addition |
| BC1CC1=O.NC(=S)Cl | 113 ± 3 | -112 ± 3 |  |
| B[C@H]1C=C1O[C@](N)(S)Cl | 147 ± 3 | 5 ± 3 | addition |

* * *

CSC1=NC(SC)=C(Cl)C1

| product | barrier (kJ/mol) | reaction energy (kJ/mol) | kind |
|---|---|---|---|
| CSC1=NC(SC)C=C1Cl | 138 ± 3 | 3 ± 3 | [1,5] hydrogen shift |
| CSC1=CC(Cl)C(SC)=N1 | 160 ± 3 | 11 ± 3 | [1,5] hydrogen shift |
| CSC1=N[C@]2(CS2)C[C@H]1Cl | 284 ± 3 | -6 ± 3 |  |
| CSC1=NC(=S)CC1(C)Cl | 293 ± 9 | -43 ± 3 | [1,5] shift of a group |
| CSC1=[N+](C)C([S-])=C(Cl)C1 | 305 ± 3 | 61 ± 3 | [1,3] shift of a group |

* * *

C/C=C(\O)SOCCl

| product | barrier (kJ/mol) | reaction energy (kJ/mol) | kind |
|---|---|---|---|
| CCC(O)=S.O=CCl | 124 ± 2 | -91 ± 2 |  |
| C=O.CC(Cl)C(O)=S | 162 ± 2 | -34 ± 2 | loss of formaldehyde |
| CC(OCCl)C(O)=S | 186 ± 2 | -95 ± 2 | [1,3] shift of a group |
| C=CC(=O)SOCCl.[H][H] | 262 ± 2 | 93 ± 2 | loss of hydrogen |

* * *

Nc1ccnc(-c2ccncc2)n1

| product | barrier (kJ/mol) | reaction energy (kJ/mol) | kind |
|---|---|---|---|
| N=c1ccnc(-c2ccncc2)[nH]1 | 206 ± 4 | 60 ± 4 | [1,3] hydrogen shift |
| N=C1CC=NC(c2ccncc2)=N1 | 337 ± 4 | 127 ± 4 | hydrogen shift |

* * *

C=C=C(NCCC)C(C)(Cl)Cl

| product | barrier (kJ/mol) | reaction energy (kJ/mol) | kind |
|---|---|---|---|
| C#C/C(NCCC)=C(\C)Cl.Cl | 179 ± 3 | 51 ± 3 | loss of hydrogen chloride |
| C=C(Cl)Cl.CC#CNCCC | 278 ± 3 | 133 ± 3 |  |
| CCCNC1=CCCC1(Cl)Cl | 426 ± 3 | -137 ± 3 |  |